Loss of hydrogen fluoride, calculated barrier and reaction energy (gas phase, electronic energies; products apart; closed-shell steps only; ±0.02 eV)

(barrier, reaction energy; eV)
- CNC(C)(F)SCOC → C/N=C(\C)SCOC.F: 1.66, 0.37
- C[C@@H]1CC[C@@H](F)C1=S → CC1CC=CC1=S.F: 2.51, 0.16
- C[C@@H](F)[C@@H](N)O → CC(N)C=O.F: 2.32, 0.49
- CCO[C@@](N)(F)[C@H](C)F → CCOC(=N)C(C)F.F: 1.70, 0.35
- OC[C@@H](O)[C@H](F)S → F.OC/C(O)=C\S: 2.77, 0.44
- CC(C)(N)C(C)(C)F → C=C(C)C(C)(C)N.F: 2.37, 0.80